Computed reactions and barriers (gas phase, electronic energies; reactants and products apart; closed-shell steps only; ±3 kJ/mol)

CS[C:2](C)(C(F)=[CH2:1])[CH:3](O)[OH:4]>>CS/[C:2](C)=C(\F)[CH3:1].O[CH:3]=[O:4]
broken C2–C3, O4–H5; formed C1–H5
activation energy 162 kJ/mol; ΔE = -5 kJ/mol

C[C:2](C(F)=[CH2:1])(C(O)O)[S:3][CH3:4]>>C/[C:2](=C(\F)[CH3:1])C(O)O.[S:3]=[CH2:4]
broken C2–S3, C4–H5; formed C1–H5
activation energy 181 kJ/mol; ΔE = 101 kJ/mol

C[C:2](C(F)=[CH2:1])(C(O)O)[S:3][CH3:4]>>C/[C:2](=C(/F)[CH3:1])C(O)O.[S:3]=[CH2:4]
broken C2–S3, C4–H5; formed C1–H5
activation energy 183 kJ/mol; ΔE = 102 kJ/mol

C=C(F)C(C)(SC)[CH:1]([OH:2])[OH:3]>>C=C(F)C(C)(SC)[CH:1]=[O:3].[OH2:2]
broken C1–O2, O3–H4; formed O2–H4
activation energy 188 kJ/mol; ΔE = 37 kJ/mol

CSC(C)(C(O)O)[C:2](=[CH2:1])[F:3]>>CSC(C)(C(O)O)[C:2]#[CH:1].[FH:3]
broken C1–H4, C2–F3; formed F3–H4
activation energy 303 kJ/mol; ΔE = 102 kJ/mol

C=C(F)[C:1](C)(SC)[CH:2](O)[OH:3]>>C=C(F)[CH:1](C)SC.O[CH:2]=[O:3]
broken C1–C2, O3–H4; formed C1–H4
activation energy 324 kJ/mol; ΔE = 3 kJ/mol

CN(C)[C:2](O)=[CH2:1].NO/C(O)=N\[OH:3]>>CN(C)[C:2](O)([CH3:1])[O:3]/N=C(/O)ON
broken O3–H4; formed C1–H4, C2–O3
activation energy 75 kJ/mol; ΔE = -104 kJ/mol

CN(C)[C:2](O)=[CH2:1].NO/C([OH:3])=[N:4]\O>>CN(C)[CH:2](O)[CH2:1][N:4](O)C(ON)=[O:3]
broken O3–H5; formed C1–N4, C2–H5
activation energy 164 kJ/mol; ΔE = -148 kJ/mol

CC(C)[C@H](N)[C@H:1]([CH3:2])[OH:3]>>CC(C)C(N)[CH:1]=[CH2:2].[OH2:3]
broken C1–O3, C2–H4; formed O3–H4
activation energy 292 kJ/mol; ΔE = 62 kJ/mol

C[C@H](O)[C@H:2]([CH:1](C)C)[NH2:3]>>CC(O)[CH:2]=[C:1](C)C.[NH3:3]
broken C1–H4, C2–N3; formed N3–H4
activation energy 306 kJ/mol; ΔE = 55 kJ/mol

CC(C)[C@H:1](N)[C@H:2](C)[OH:3]>>CC(C)/[C:1](N)=[CH:2]\C.[OH2:3]
broken C1–H4, C2–O3; formed O3–H4
activation energy 310 kJ/mol; ΔE = 40 kJ/mol

CC(C)[C@H:1](N)[C@H:2](C)[OH:3]>>CC(C)[CH2:1]N.C[CH:2]=[O:3]
broken C1–C2, O3–H4; formed C1–H4
activation energy 380 kJ/mol; ΔE = 63 kJ/mol

C[CH:1]([CH3:2])[C@H:3](N)[C@H:4](C)[OH:5]>>C/[CH:1]=[CH:3]\N.C[CH:4]=[O:5].[CH4:2]
broken C1–C2, C3–C4, O5–H6; formed C2–H6
activation energy 409 kJ/mol; ΔE = 130 kJ/mol